Computed reactions and barriers (gas phase, electronic energies; relative to separate molecules; closed-shell steps only; ±3 kJ/mol)

COC[N:4]1C(=[CH2:1])SC[CH2:2][O:3]1 → COC/[N:4]=C(/SC[CH:2]=[O:3])[CH3:1] (rearrangement): broken C2–H5, O3–N4; formed C1–H5; barrier 182 kJ/mol; ΔE = -169 kJ/mol

C=C1SCC[O:1][N:2]1[CH2:3]OC → C=C(SCC[OH:1])/[N:2]=[CH:3]\OC (rearrangement): broken O1–N2, C3–H4; formed O1–H4; barrier 247 kJ/mol; ΔE = -138 kJ/mol

C=C1S[CH2:1][CH2:2][O:3]N1COC → C=C(S[CH:1]=[CH2:2])N(COC)[OH:3] (rearrangement): broken C1–H4, C2–O3; formed O3–H4; barrier 327 kJ/mol; ΔE = 49 kJ/mol

* * *

CCO[CH:3](O)Br.C[C:1](CCl)=[S:2] → CCO[C@:3](O)(Br)[C@@:1](C)(CCl)[SH:2] (addition): broken C3–H4; formed C1–C3, S2–H4; barrier 289 kJ/mol; ΔE = -101 kJ/mol